Easiest calculated reactions found for C=C(C)/C=C\C#N, by partner (gas phase, electronic energies; relative to separate molecules; from a machine-learned potential)

phosphine: C/C(=C/CC#N)CP, barrier 167 ± 9 kJ/mol, ΔE -86 ± 2 kJ/mol
hydrogen sulfide: C/C(=C/CC#N)CS, barrier 149 ± 2 kJ/mol, ΔE -65 ± 2 kJ/mol
1-methoxybutadiene: C=C(C)/C=C\C1=NC(OC)C=CC1, barrier 127 ± 4 kJ/mol, ΔE -74 ± 4 kJ/mol
formic acid: CC1=C[C@@H](C#N)[C@@H](O)OC1, barrier 170 ± 3 kJ/mol, ΔE -31 ± 3 kJ/mol
vinyl alcohol: C=C(C)/C=C\C(=N)CC=O, barrier 118 ± 3 kJ/mol, ΔE -35 ± 3 kJ/mol
hydrogen cyanide: C=C(C)C1C=C=NC=N1, barrier 215 ± 3 kJ/mol, ΔE +149 ± 3 kJ/mol